Calculated reactions (electronic energies, gas phase; relative to separate molecules; closed-shell steps only; machine-learned potential)

**C[C@](N)(O)[C@H]1NC1=O**
- CC(N)(O)C=N.[C-]#[O+]: activation energy 149 ± 2 kJ/mol  (retro-[2+1] cycloaddition)
- CC(=O)C1NC1=O.N: activation energy 189 ± 2 kJ/mol  (loss of ammonia)
- CC(N)(O)CN=C=O: activation energy 209 ± 2 kJ/mol
- CC(N)=O.OC1=CN1: activation energy 230 ± 2 kJ/mol
- CC(=N)C1NC1=O.O: activation energy 232 ± 2 kJ/mol  (loss of water)
- C[C@]1(N)O[C@]2(O)N[C@H]12: activation energy 259 ± 2 kJ/mol
- C/C(N)=C1/NC1=O.O: activation energy 272 ± 2 kJ/mol  (loss of water)
- C[C@](N)(O)[C@H]1N=C1O: activation energy 303 ± 2 kJ/mol  ([1,3] hydrogen shift)

---

**CC1CCCC(S)=N1**
- CC1CCCC(=S)N1: activation energy 105 ± 2 kJ/mol  ([1,3] hydrogen shift)
- C=C.C=C(S)/N=C/C: activation energy 280 ± 2 kJ/mol  (retro-[4+2] cycloaddition)
- C=CCCCC(=N)S: activation energy 295 ± 2 kJ/mol
- CCCC(C)N=C=S: activation energy 335 ± 2 kJ/mol
- C=CCC(S)/N=C/C: activation energy 390 ± 2 kJ/mol

---

**C=C1CO[C@H]2O[C@@]12O**
- C=C1COC(O)C1=O: activation energy 140 ± 1 kJ/mol
- C=C1COCOC1=O: activation energy 313 ± 1 kJ/mol

---

**C=C1CC1.CC(C#N)ON**
- CC(ON)C(=N)CC1=CC1: activation energy 183 ± 3 kJ/mol  (addition)
- CC(/C=N/CC1=CC1)ON: activation energy 222 ± 3 kJ/mol  (addition)
- CC(C#N)ONC1(C)CC1: activation energy 234 ± 3 kJ/mol  (addition)